Easiest reactions found, calculated (electronic energies, gas phase; products apart; closed-shell steps only)

product, reaction energy, barrier (kcal/mol)

# SC1=CC=C=N1
[S-]C1=CC=C=[NH+]1	-30.7 ± 2.0	23.4 ± 2.1
N#C/C=C\C=S	-62.9 ± 2.0	36.0 ± 2.0

# S=C1NCB1CCl
S=C1CB(Cl)CN1	-56.4 ± 0.5	24.5 ± 2.1
S=C1[NH+]=C[BH-]1CCl	13.5 ± 0.5	29.7 ± 0.5
N=C1CB(CCl)S1	-30.6 ± 0.5	40.2 ± 0.5
SC1=NCB1CCl	9.0 ± 0.5	44.2 ± 0.5

# CC[C@@H](C)[C@@H](C)CBr
Br.C=C(C)C(C)CC	18.0 ± 0.6	56.0 ± 0.6
C/C=C(/C)CBr.CC	19.6 ± 0.6	109.1 ± 0.6